Calculated reactions, lowest barriers found (electronic energies, gas phase; relative to separate molecules)

reaction, barrier, reaction energy (kJ/mol)
NNC(=S)C1=CCC1>>C=CC(=C)C(=S)NN,145 ± 2,-25 ± 2
NNC(=S)C1=CCC1>>N=[NH+]C([S-])=C1CCC1,218 ± 3,150 ± 9
C=C=CCS.FC1C=NCC1>>F[C@@H]1CCN[C@@H]1CC#CCS,129 ± 3,-74 ± 3
C=C=CCS.FC1C=NCC1>>C/C(=C\CS)[C@@H]1N=CC[C@H]1F,130 ± 3,-168 ± 3
C=C=CCS.FC1C=NCC1>>F[C@@H]1CC=N[C@H]1C/C=C\CS,131 ± 3,-164 ± 3
C=C=CCS.FC1C=NCC1>>C=C[C@@H](CS)[C@H]1N=CC[C@@H]1F,138 ± 3,-163 ± 3